Lowest calculated barriers found (electronic energies, gas phase; reactants and products apart)

Reactant: O[C@]1(F)COC[C@@H]1Cl
Product: F.O=C1COCC1Cl
Barrier: 188 ± 2 kJ/mol
Reaction energy: 47 ± 2 kJ/mol

Reactant: O[C@]1(F)COC[C@@H]1Cl
Product: O=C(F)COCCCl
Barrier: 354 ± 3 kJ/mol
Reaction energy: 9 ± 2 kJ/mol

Reactant: O[C@]1(F)COC[C@@H]1Cl
Product: COCC(Cl)C(=O)F
Barrier: 361 ± 2 kJ/mol
Reaction energy: 14 ± 2 kJ/mol

Reactant: C[C@]12C[C@@]1(C)[C@H](Cl)O[C@@]2(C)Cl
Product: C=C1O[C@@H](Cl)[C@]2(C)C[C@]12C.Cl
Barrier: 155 ± 3 kJ/mol
Reaction energy: 79 ± 3 kJ/mol

Reactant: C[C@]12C[C@@]1(C)[C@H](Cl)O[C@@]2(C)Cl
Product: C=C(Cl)[C@@]1(C)C[C@@]1(C)[C@@H](O)Cl
Barrier: 294 ± 3 kJ/mol
Reaction energy: 75 ± 3 kJ/mol

Reactant: C[C@]12C[C@@]1(C)[C@H](Cl)O[C@@]2(C)Cl
Product: C/C(Cl)=C(\C)CC(C)(Cl)C=O
Barrier: 296 ± 3 kJ/mol
Reaction energy: 15 ± 3 kJ/mol

Reactant: C[C@]12C[C@@]1(C)[C@H](Cl)O[C@@]2(C)Cl
Product: C=C1C[C@H](C)[C@](C)(Cl)O[C@H]1Cl
Barrier: 364 ± 9 kJ/mol
Reaction energy: -5 ± 3 kJ/mol

Reactant: C[C@]12C[C@@]1(C)[C@H](Cl)O[C@@]2(C)Cl
Product: CC1=C(Cl)OC(C)(Cl)C1(C)C
Barrier: 369 ± 9 kJ/mol
Reaction energy: -11 ± 3 kJ/mol

Reactant: CC1C=NC(O)=NC1
Product: CC1C=NC(=O)NC1
Barrier: 154 ± 2 kJ/mol
Reaction energy: -38 ± 2 kJ/mol

Reactant: CC1C=NC(O)=NC1
Product: CC(C=N)CN=C=O
Barrier: 174 ± 2 kJ/mol
Reaction energy: -3 ± 2 kJ/mol

Reactant: CC1C=NC(O)=NC1
Product: C=N/C(O)=N\C=C/C
Barrier: 182 ± 2 kJ/mol
Reaction energy: 84 ± 2 kJ/mol

Reactant: CC1C=NC(O)=NC1
Product: CC1=CN=C(O)NC1
Barrier: 204 ± 2 kJ/mol
Reaction energy: -24 ± 2 kJ/mol

Reactant: CC1C=NC(O)=NC1
Product: OC1=N[C@H]2C[C@H]2CN1
Barrier: 297 ± 2 kJ/mol
Reaction energy: 27 ± 2 kJ/mol

Reactant: CC1C=NC(O)=NC1
Product: CN1CC=CN=C1O
Barrier: 298 ± 2 kJ/mol
Reaction energy: 9 ± 2 kJ/mol

Reactant: CC1C=NC(O)=NC1
Product: C[C@H]1[C@H]2N=C(O)N[C@@H]12
Barrier: 304 ± 3 kJ/mol
Reaction energy: 46 ± 2 kJ/mol

Reactant: C#N.O=C(F)CC1CCC1
Product: N=CO/C(F)=C\C1CCC1
Barrier: 188 ± 3 kJ/mol
Reaction energy: 74 ± 3 kJ/mol

Reactant: C#N.O=C(F)CC1CCC1
Product: C=NO/C(F)=C\C1CCC1
Barrier: 289 ± 3 kJ/mol
Reaction energy: 225 ± 3 kJ/mol